Easiest reactions found, calculated (electronic energies, gas phase; products apart)

Reactions of CC1=C(O)C(=S)CCC1Br
→ C[C@]12C(=O)[C@@]1(S)CC[C@@H]2Br: activation energy 35.5 ± 0.7 kcal/mol; energy change +29.9 ± 0.7 kcal/mol
→ C[C@]12C(=O)[C@@]1(S)CC[C@H]2Br: activation energy 35.5 ± 0.7 kcal/mol; energy change +30.5 ± 0.7 kcal/mol
→ CC1=CCCC(SBr)=C1O: activation energy 40.4 ± 0.7 kcal/mol; energy change +7.0 ± 0.7 kcal/mol
→ Br.CC1=CCCC(=S)C1=O: activation energy 45.7 ± 0.7 kcal/mol; energy change +23.2 ± 0.7 kcal/mol
→ C[C@H]1C(=O)C(=S)CC[C@@H]1Br: activation energy 77.6 ± 0.7 kcal/mol; energy change +8.2 ± 0.7 kcal/mol

Reactions of CCOC(F)(C=S)CC
→ CC/C(F)=C\S.CC=O: activation energy 44.5 ± 0.6 kcal/mol; energy change +10.8 ± 0.6 kcal/mol
→ C/C=C(\C=S)OCC.F: activation energy 51.8 ± 0.6 kcal/mol; energy change +14.4 ± 0.6 kcal/mol
→ CCOC(=C=S)CC.F: activation energy 54.9 ± 0.6 kcal/mol; energy change +22.4 ± 0.6 kcal/mol
→ CC=O.CCC1(F)CS1: activation energy 57.2 ± 2.1 kcal/mol; energy change +8.3 ± 0.6 kcal/mol
→ CC[C@]1(F)OCC[C@@H]1S: activation energy 60.7 ± 0.7 kcal/mol; energy change -20.9 ± 0.7 kcal/mol
→ C=C.CCC(O)(F)C=S: activation energy 66.9 ± 0.6 kcal/mol; energy change +15.0 ± 0.6 kcal/mol
→ CCC(F)=C=S.CCO: activation energy 75.5 ± 0.6 kcal/mol; energy change +32.4 ± 0.6 kcal/mol